[R]C1=CCC1 with hydrogen chloride (addition): computed barriers against R (electronic energies, gas phase; relative to separate molecules; lowest routes found; from a machine-learned potential, ±0.6 kcal/mol)

R = 4-cyanophenyl: Cl.N#Cc1ccc(C2=CCC2)cc1 → N#Cc1ccc(C2(Cl)CCC2)cc1

| R | barrier relative to R = H (kcal/mol) | reaction energy (kcal/mol) |
|---|---|---|
| dimethylamino | -36.2 | -23.5 |
| amino | -30.0 | -23.0 |
| acetamido | -22.6 | -19.8 |
| phenoxy | -21.4 | -23.0 |
| methylthio | -18.0 | -20.1 |
| 4-methoxyphenyl | -11.8 | -18.4 |
| 4-methylphenyl | -8.8 | -18.5 |
| tert-butyl | -8.7 | -21.3 |
| benzyl | -5.8 | -22.9 |
| carbamoyl | -5.0 | -22.8 |
| 2-oxopropyl | -3.7 | -23.4 |
| 4-cyanophenyl | -3.3 | -18.0 |
| chloromethyl | -3.3 | -23.5 |
| silyl | -3.3 | -21.1 |
| oxiranyl | -3.1 | -23.4 |
| fluoro | -2.6 | -24.6 |
| propynyl | -2.6 | -17.9 |
| H | 0.0 | -24.7 |
| ethynyl | 1.2 | -17.7 |
| methoxycarbonyl | 4.5 | -19.5 |
| carboxy | 6.5 | -19.0 |
| trifluoromethyl | 8.0 | -22.6 |
(R = H: 36.6 kcal/mol)